Reactions found by calculation (gas phase, electronic energies; reactants and products apart; ±3 kJ/mol)

N#CC1C[N:1]([O:2]C=[O:3])[CH2:4]1 → C(=[O:2])[OH:3].N#CC1C[N:1]=[CH:4]1 (loss of formic acid): broken N1–O2, C4–H5; formed O3–H5; Ea = 178 kJ/mol, energy change -81 kJ/mol

N#CC1C[N:2]([O:3][CH:4]=O)[CH2:1]1 → N#CC(C[N:2]=[O:3])[CH2:1][CH:4]=O (rearrangement): broken C1–N2, O3–C4; formed C1–C4; Ea = 361 kJ/mol, energy change 30 kJ/mol


C1=[S+]C[CH:1]=C1[O-:2].Cl[C@@H]1[C@H]2C[C@@]12[SH:3] → Cl[C@@H]1[C@H]2C[C@@]12[S:3][C@@H:1]1CSC=C1[OH:2] (addition): broken S3–H4; formed C1–S3, O2–H4; Ea = 23 kJ/mol, energy change -179 kJ/mol


COC(=C=N)[C:1]1([OH:2])NC[O:3]1 → COC(=C=N)[C:1](NC[OH:3])=[O:2] (rearrangement): broken C1–O3, O2–H4; formed O3–H4; Ea = 127 kJ/mol, energy change -136 kJ/mol

COC(=C=N)[C:1]1(O)[NH:2][CH2:3][O:4]1 → COC(=C=N)[C:1](O)=[NH:2].[CH2:3]=[O:4] (retro-[2+2] cycloaddition): broken C1–O4, N2–C3; Ea = 147 kJ/mol, energy change -5 kJ/mol

COC(=C=N)[C:1]1([OH:2])OC[NH:3]1 → COC(=C=N)[C:1](OC[NH2:3])=[O:2] (rearrangement): broken C1–N3, O2–H4; formed N3–H4; Ea = 162 kJ/mol, energy change -113 kJ/mol

COC(=C=N)[C:1]1(O)[NH:2][CH2:3][O:4]1 → COC(=C=N)[C:1](O)=[O:4].[NH:2]=[CH2:3] (retro-[2+2] cycloaddition): broken C1–N2, C3–O4; Ea = 166 kJ/mol, energy change -42 kJ/mol